Lowest calculated barriers found (electronic energies, gas phase; reactants and products apart; closed-shell steps only)

C=C1CCN1C(=S)S
→ CC1=[N+](C(=S)[S-])CC1: activation energy 28 ± 1 kcal/mol, energy change +10 ± 1 kcal/mol
→ C=C1CC[NH+]1C(=S)[S-]: activation energy 39 ± 1 kcal/mol, energy change +21 ± 1 kcal/mol
→ C#CCCN=C(S)S: activation energy 58 ± 1 kcal/mol, energy change +23 ± 1 kcal/mol

N=C1C[C@H]2C[C@@](F)(C1)O2
→ C=CCC(=N)CC(=O)F: activation energy 50 ± 1 kcal/mol, energy change -8 ± 1 kcal/mol
→ C=C(F)CC(=N)CC=O: activation energy 62 ± 1 kcal/mol, energy change +9 ± 1 kcal/mol
→ N=C1C=CCC(O)(F)C1: activation energy 65 ± 1 kcal/mol, energy change -17 ± 1 kcal/mol
→ NC1=C[C@H]2C[C@@](F)(C1)O2: activation energy 69 ± 1 kcal/mol, energy change +4 ± 1 kcal/mol
→ C=C(N)CC1C=C(F)O1: activation energy 79 ± 1 kcal/mol, energy change +30 ± 1 kcal/mol
→ N=C1CC(F)=CC(O)C1: activation energy 87 ± 1 kcal/mol, energy change -5 ± 1 kcal/mol
→ C[C@]1(F)C[C@H](CC#N)O1: activation energy 97 ± 1 kcal/mol, energy change -6 ± 1 kcal/mol
→ C[C@H]1C[C@@](F)(CC#N)O1: activation energy 98 ± 1 kcal/mol, energy change -5 ± 1 kcal/mol

NC#CC1=CCO1
→ C=CC(=O)C#CN: activation energy 27 ± 1 kcal/mol, energy change -28 ± 1 kcal/mol
→ N=C=C=C1CCO1: activation energy 59 ± 1 kcal/mol, energy change -9 ± 1 kcal/mol
→ NC#C[C-]1CC=[O+]1: activation energy 61 ± 1 kcal/mol, energy change +40 ± 2 kcal/mol
→ N=C=C=C=CCO: activation energy 63 ± 1 kcal/mol, energy change -5 ± 1 kcal/mol
→ C#CC#CN.C=O: activation energy 65 ± 2 kcal/mol, energy change +18 ± 1 kcal/mol
→ N=C=CC1=CCO1: activation energy 72 ± 1 kcal/mol, energy change -12 ± 1 kcal/mol
→ NC=C=C1C=CO1: activation energy 82 ± 1 kcal/mol, energy change +1 ± 1 kcal/mol

CC1=[BH-]C(=[NH2+])/C1=C1\O[C]N1N=C=O
→ B=C(C)/C(C=N)=C1/O[C]N1N=C=O: activation energy 73 ± 1 kcal/mol, energy change +28 ± 1 kcal/mol

CC(=O)OC(=O)OCC(N)O
→ C=C=O.NC(O)COC(=O)O: activation energy 39 ± 1 kcal/mol, energy change +24 ± 1 kcal/mol
→ CC(=O)OC(=O)OCC=O.N: activation energy 40 ± 1 kcal/mol, energy change +13 ± 1 kcal/mol
→ CC(=O)O.NC1COC(=O)O1: activation energy 47 ± 1 kcal/mol, energy change -7 ± 1 kcal/mol
→ CC(=O)OC(=O)OCC=N.O: activation energy 59 ± 1 kcal/mol, energy change +15 ± 1 kcal/mol
→ CC(=O)OC(=O)OC(N)CO: activation energy 59 ± 1 kcal/mol, energy change -2 ± 1 kcal/mol
→ CC(=O)OC(=O)O/C=C/N.O: activation energy 63 ± 1 kcal/mol, energy change +17 ± 1 kcal/mol

C/C(N)=C/SN.NCSC1CO1
→ C[C@](N)(CSN)NCS[C@H]1CO1: activation energy 47 ± 1 kcal/mol, energy change -13 ± 1 kcal/mol

CC=C=C(S)C(=S)OC(C)=N
→ CC(=N)O[C]S.CC=C=C=S: activation energy 66 ± 1 kcal/mol, energy change +61 ± 1 kcal/mol

C/N=C(/C)[C@]1(C#CF)O[C@H]1C
→ C=COC(=C=CF)/C(C)=N\C: activation energy 40 ± 1 kcal/mol, energy change -16 ± 1 kcal/mol
→ C=N/C(C)=C(/C#CF)C(C)O: activation energy 50 ± 2 kcal/mol, energy change -16 ± 1 kcal/mol
→ C=N/C(C)=C(\C#CF)C(C)O: activation energy 62 ± 2 kcal/mol, energy change -12 ± 1 kcal/mol